Easiest reactions found, calculated (gas phase, electronic energies; reactants and products apart; closed-shell steps only; machine-learned potential)

# Clc1cccnc1C1CCC1
1. C=CCCc1ncccc1Cl; Ea = 3.27 ± 0.03 eV, reaction energy -0.14 ± 0.03 eV
2. ClC1=CC=CNC1=C1CCC1; Ea = 3.35 ± 0.03 eV, reaction energy +1.03 ± 0.03 eV

* * *

# C1=CCC1.C=P(C)(C)C
1. C=P(C)(C)CC1CCC1; Ea = 1.32 ± 0.03 eV, reaction energy -1.19 ± 0.03 eV
2. CP(C)(C)(C)C1C=CC1; Ea = 1.57 ± 0.03 eV, reaction energy +0.08 ± 0.03 eV
3. CP1(C)(C)CC2CC1C2; Ea = 3.41 ± 0.03 eV, reaction energy -0.89 ± 0.03 eV

* * *

# O=C1OCO1
1. C=O.O=C=O; Ea = 1.43 ± 0.01 eV, reaction energy -0.51 ± 0.01 eV
2. O=CO.[C-]#[O+]; Ea = 4.28 ± 0.09 eV, reaction energy -0.38 ± 0.01 eV
3. O=CO[C]O; Ea = 5.21 ± 0.01 eV, reaction energy +1.64 ± 0.01 eV